Calculated relative energies of isomers, eV (gas phase, electronic energies; best shapes found; from a machine-learned potential)

isomer,energy
CN/C(=C/O)C(C)=O,0.00
CN/C(C=O)=C(\C)O,0.03 ± 0.02
CNC(C=O)C(C)=O,0.13 ± 0.02
C=C(O)C(C=O)NC,0.44 ± 0.03
C=C1O[C@H](O)[C@@H]1NC,0.97 ± 0.02

---

isomer,energy
C=Cc1cccc(S)c1,0.00
C=CC1=CC(=S)C=CC1,0.75 ± 0.03
C=CC1=CC(=S)CC=C1,0.92 ± 0.03

---

isomer,energy
C=C1C/C(=C\[S-])[N+](C)=C1C,0.00
C=C1CC(=C=S)N(C)C1C,0.39 ± 0.03
C=CC(=C)C/C(C=S)=N/C,0.62 ± 0.03
C=C1C=C([C-]=S)[NH+](C)C1C,2.18 ± 0.09
C[C@H]1N(C)[C@@]23C[C@]12CC3=S,2.32 ± 0.03

---

isomer,energy
C=C=CSCC(N)=O,0.00
C=C(N)CC(=O)C=S,0.08 ± 0.02
[NH2+]=C1CSC=C([O-])C1,0.65 ± 0.02
NC12CSC=C(C1)O2,1.76 ± 0.02

---

isomer,energy
CC1CC(=O)C=C1CCl,0.00
CC(C)/C(C=C=O)=C\Cl,1.10 ± 0.03
CC(C)C(=C=C=O)CCl,1.70 ± 0.03
CC(C)/C(C#CO)=C\Cl,2.39 ± 0.03

---

isomer,energy
C[C@H]1COC[C@@H](O)C1,0.00
C[C@H]1COC[C@H]1CO,0.32 ± 0.01
C=C(C)C(CO)CO,0.56 ± 0.01
C=C(CO)C(C)CO,0.61 ± 0.01